Computed reactions, easiest found (electronic energies, gas phase; reactants and products apart; closed-shell steps only)

From C=C[C@@H](F)[C@@H](CC)OC

| product | barrier (kJ/mol) | reaction energy (kJ/mol) | kind |
|---|---|---|---|
| C/C=C/F.C/C=C/OC | 251 ± 3 | 86 ± 3 |  |
| C/C=C/F.C/C=C\OC | 263 ± 3 | 91 ± 3 |  |
| C=C/C=C(\CC)OC.F | 269 ± 3 | 13 ± 3 | loss of hydrogen fluoride |
| CC[C@H]1OC[C@H](C)[C@H]1F | 394 ± 3 | -96 ± 3 |  |


From CN(CF)/C(N=N)=C(\[SiH3])CO

| product | barrier (kJ/mol) | reaction energy (kJ/mol) | kind |
|---|---|---|---|
| CN(CF)C(=[N+]=[N-])C([SiH3])CO | 175 ± 9 | 2 ± 3 | [1,4] hydrogen shift |


From C1=NSCN1.N[C@@H]1O[C@@H]1C=O

| product | barrier (kJ/mol) | reaction energy (kJ/mol) | kind |
|---|---|---|---|
| N[C@@H]1O[C@@H]1[C@H](O)N1C=NCS1 | 143 ± 3 | -53 ± 3 | addition |


From C=C1COC1=C.S=C1OC2CP12

| product | barrier (kJ/mol) | reaction energy (kJ/mol) | kind |
|---|---|---|---|
| C1OC2=C1CS[C@@]1(C2)O[C@H]2CP21 | 70 ± 4 | -102 ± 4 | [4+2] cycloaddition |
| C1OC2=C1C[C@@]1(O[C@H]3CP31)SC2 | 82 ± 4 | -101 ± 4 | [4+2] cycloaddition |
| S=C1CC2=C(CO2)COC2CP12 | 158 ± 4 | -100 ± 4 |  |